Calculated reactions, lowest barriers found (gas phase, electronic energies; reactants and products apart; closed-shell steps only; ±0.6 kcal/mol)

**COC(=O)CN=C=N.P**

| product | barrier (kcal/mol) | reaction energy (kcal/mol) | kind |
|---|---|---|---|
| COC(O)(P)CN=C=N | 55.6 | 3.2 | addition |
| COC(=O)CNC(=N)P | 56.3 | -23.7 | addition |
| COC1(P)CNC(=N)O1 | 56.5 | -11.0 |  |
| COC(CN=C=N)OP | 69.2 | -0.1 | addition |
| COP.N=C=NCC=O | 72.3 | 11.3 |  |